Calculated relative energies of isomers, kcal/mol (gas phase, electronic energies; best shapes found)

C[C@@]12OCN(O1)S[C@@H]2S  0.0
CC(O)(C=S)OCN=S  8.3 ± 2.1
CC1(C=S)OCN(S)O1  20.9 ± 0.6